Isomers by computed energy, kcal/mol (electronic energies, gas phase; best shapes found; ±0.6 kcal/mol)

| isomer | energy |
|---|---|
| CC(F)C1=NCC=C1 | 0.0 |
| CC1=NCCC=C1F | 2.5 |
| CC1N=CCC=C1F | 4.0 |
| C=C/C=C(F)\N=C\C | 16.4 |
| C[C@H]1N2CC=C[C@]12F | 21.8 |